Computed reactions, easiest found (gas phase, no zero-point energy; products apart)

reaction, reaction energy, barrier (kcal/mol)
C=CC1(CC)C=C1C -> C=C=C/C(=C\C)CC | -20.4 ± 0.3 | 34.1 ± 0.4
C=CC1(CC)C=C1C -> CCC1=CCC=C1C | -53.1 ± 0.3 | 58.9 ± 0.3
C=CC1(CC)C=C1C -> C=C=CC(C=C)CC | -14.1 ± 0.3 | 59.7 ± 2.0
C=CC1(CC)C=C1C -> C/C=C1C=C\1C.C=C | 29.3 ± 0.3 | 66.5 ± 0.4